Computed reactions, easiest found (gas phase, electronic energies; reactants and products apart; closed-shell steps only; from a machine-learned potential)

reactant: C=C(F)CCN.N=NC1CCC1
product: NCCC(F)CNN=C1CCC1
barrier: 38.0 ± 0.8 kcal/mol
reaction energy: -22.6 ± 0.8 kcal/mol

reactant: C=C1CC(F)O1.CCN=C=S
product: CCNC(=S)CC1=CC(F)O1
barrier: 33.9 ± 0.8 kcal/mol
reaction energy: -7.7 ± 0.8 kcal/mol

reactant: C=C1CC(F)O1.CCN=C=S
product: CC/N=C(/S)CC1=CC(F)O1
barrier: 39.5 ± 0.8 kcal/mol
reaction energy: 7.0 ± 0.8 kcal/mol

reactant: C=C1CC(F)O1.CCN=C=S
product: C/C=N\C(=S)[C@@]1(C)C[C@H](F)O1
barrier: 42.9 ± 0.8 kcal/mol
reaction energy: -13.2 ± 0.8 kcal/mol

reactant: C=C1CC(F)O1.CCN=C=S
product: C=CC[C@@H](F)O[C@@H](C)N=C=S
barrier: 78.4 ± 2.2 kcal/mol
reaction energy: -25.4 ± 0.8 kcal/mol

reactant: CPCCS.C[C@@H](N)[C@H]1OP1
product: CP[C@H](CS)P[C@H](O)[C@@H](C)N
barrier: 63.9 ± 0.8 kcal/mol
reaction energy: -20.0 ± 0.8 kcal/mol

reactant: CC1C=CNO1
product: C/C=C/C=[NH+]\[O-]
barrier: 30.1 ± 0.4 kcal/mol
reaction energy: 1.2 ± 0.4 kcal/mol

reactant: CC1C=CNO1
product: C/C=C\C=[NH+]/[O-]
barrier: 31.9 ± 0.4 kcal/mol
reaction energy: 2.3 ± 0.4 kcal/mol

reactant: CC1C=CNO1
product: CC(=O)CC=N
barrier: 40.3 ± 2.0 kcal/mol
reaction energy: -43.0 ± 0.4 kcal/mol

reactant: CC1C=CNO1
product: C.c1cnoc1
barrier: 66.0 ± 0.5 kcal/mol
reaction energy: -14.0 ± 0.4 kcal/mol

reactant: OC1NC1=S
product: N=C(S)C=O
barrier: 8.3 ± 0.3 kcal/mol
reaction energy: -28.1 ± 0.4 kcal/mol

reactant: OC1NC1=S
product: N=C1SC1O
barrier: 14.3 ± 0.4 kcal/mol
reaction energy: -12.2 ± 0.4 kcal/mol

reactant: OC1NC1=S
product: OC1N=C1S
barrier: 52.4 ± 0.4 kcal/mol
reaction energy: 1.4 ± 0.3 kcal/mol

reactant: OC1NC1=S
product: N=CC(O)=S
barrier: 54.6 ± 0.5 kcal/mol
reaction energy: -31.1 ± 0.4 kcal/mol

reactant: OC1NC1=S
product: N=C(O)C=S
barrier: 59.6 ± 0.4 kcal/mol
reaction energy: -27.8 ± 0.4 kcal/mol

reactant: NN1CC1=O
product: C=C([O-])N=[NH2+]
barrier: 8.8 ± 0.3 kcal/mol
reaction energy: -4.3 ± 0.5 kcal/mol

reactant: NN1CC1=O
product: C=NN.[C-]#[O+]
barrier: 27.8 ± 0.4 kcal/mol
reaction energy: -21.4 ± 0.3 kcal/mol

reactant: OCC1(F)C2=C3N=[NH+]C[B-]321
product: O/C=C(/F)B1C#CNNC1
barrier: 47.2 ± 0.7 kcal/mol
reaction energy: -13.2 ± 0.7 kcal/mol

reactant: CC1(C)N2NN21
product: CC1(C)[N-][N+]1=N
barrier: 29.4 ± 2.0 kcal/mol
reaction energy: -13.7 ± 0.4 kcal/mol

reactant: CC1(C)N2NN21
product: CC1(C)N=[NH+][N-]1
barrier: 33.3 ± 2.1 kcal/mol
reaction energy: -21.4 ± 0.5 kcal/mol

reactant: C1=C(C2=CN2)C1.ONCBr
product: ON[C@@H](Br)[C@]1(C2=CC2)CN1
barrier: 34.2 ± 2.1 kcal/mol
reaction energy: -60.2 ± 0.7 kcal/mol

reactant: CNCOC(C)CNC
product: C.CNCOC(C)C=N
barrier: 92.0 ± 2.1 kcal/mol
reaction energy: 9.3 ± 0.6 kcal/mol

reactant: C=CC1COO1
product: C=CC=O.C=O
barrier: 25.4 ± 2.0 kcal/mol
reaction energy: -56.6 ± 0.2 kcal/mol

reactant: CCC1SSC(=O)S1
product: CCC=S=S.O=C=S
barrier: 34.4 ± 0.6 kcal/mol
reaction energy: 17.5 ± 0.6 kcal/mol

reactant: CCC1SSC(=O)S1
product: CCC(SC=O)=S=S
barrier: 72.8 ± 0.6 kcal/mol
reaction energy: 26.5 ± 0.6 kcal/mol

reactant: CCC1SSC(=O)S1
product: O=C1CCC(SS)S1
barrier: 75.5 ± 0.6 kcal/mol
reaction energy: -1.8 ± 0.6 kcal/mol

reactant: CCC1SSC(=O)S1
product: CCC(=S)SC(O)=S
barrier: 88.5 ± 2.1 kcal/mol
reaction energy: 17.9 ± 0.6 kcal/mol